Calculated barriers (gas phase, no zero-point energy; closed-shell steps only)

Reactions of C/C=C(/N)C(=O)S

| product | barrier (kcal/mol) | kind |
|---|---|---|
| CCC(=[NH2+])C(=O)[S-] | 28.8 ± 0.5 | [1,4] hydrogen shift |
| C/C=C(/N)C(O)=S | 30.2 ± 0.5 | [1,3] hydrogen shift |
| C=C/C(N)=C(\O)S | 38.8 ± 0.5 | [1,5] hydrogen shift |
| C[C@@H]1C(=N)[C@]1(O)S | 57.3 ± 0.5 |  |

Reactions of CC[C@@H](C)[C@]1(O)CCC=NC1

| product | barrier (kcal/mol) | kind |
|---|---|---|
| CC[C@@H](C)[C@]12CC[C@H](NC1)O2 | 57.4 ± 0.8 |  |
| CC/C=N\CC(=O)C(C)CC | 91.7 ± 0.8 |  |

Reactions of C=C=C[C@@]1(S)C[Si@]1(C)Br

| product | barrier (kcal/mol) | kind |
|---|---|---|
| C=C=CC(=[SH+])C[Si-](C)Br | 34.3 ± 2.1 | ring opening |

Reactions of C=NC1(OC=C(C)C)COC1

| product | barrier (kcal/mol) | kind |
|---|---|---|
| CC(C)(C=O)CN=C1COC1 | 32.1 ± 0.8 | [3,3] sigmatropic shift |

Reactions of CCC=C=C1CC1S

| product | barrier (kcal/mol) | kind |
|---|---|---|
| CCCC#CCC=S | 27.0 ± 0.6 |  |
| C=C1/C(=C/CC)C1S | 36.5 ± 2.1 | [1,3] shift of a group |
| C=C(C=S)/C=C/CC | 46.1 ± 0.6 |  |
| CCC=C=CCC=S | 47.3 ± 2.1 |  |
| C#C[C@@H]1C[C@H]1S.C=C | 52.5 ± 0.6 | loss of ethylene |

Reactions of CNC(F)=C=CSC

| product | barrier (kcal/mol) | kind |
|---|---|---|
| C/N=C(F)/C=C/SC | 41.4 ± 0.6 | [1,3] hydrogen shift |
| C/N=C(F)/C=C\SC | 45.7 ± 0.6 | [1,3] hydrogen shift |
| CN=C=C=CSC.F | 46.6 ± 0.6 | loss of hydrogen fluoride |
| C#CC(F)NC.C=S | 51.5 ± 0.6 |  |
| CN/C(F)=C(/C)C=S | 67.7 ± 0.6 | [1,3] shift of a group |

Reactions of C=C(C#N)/C(N)=N\C

| product | barrier (kcal/mol) | kind |
|---|---|---|
| C=C(C#N)C(=N)NC | 44.6 ± 0.6 | [1,3] hydrogen shift |
| C=[NH+][C-](N)C(=C)C#N | 74.5 ± 0.6 | [1,2] hydrogen shift |
| C=CC#N.CN=C=N | 76.7 ± 0.6 |  |

Reactions of C=NC(O)(F)/N=C(\O)Cl

| product | barrier (kcal/mol) | kind |
|---|---|---|
| C=N/C(O)=N\C(=O)Cl.F | 17.1 ± 0.6 | loss of hydrogen fluoride |
| C=N/C(F)=N/C(=O)Cl.O | 24.1 ± 0.6 | loss of water |
| C=NC(=O)/N=C(\O)Cl.F | 41.1 ± 0.6 | loss of hydrogen fluoride |

Reactions of CC(O)=C=CC(C)(F)Cl

| product | barrier (kcal/mol) | kind |
|---|---|---|
| CC(=O)/C=C/C(C)(F)Cl | 46.0 ± 0.6 | [1,3] hydrogen shift |
| C=C(F)C=C=C(C)O.Cl | 51.1 ± 0.6 | loss of hydrogen chloride |
| C=C(Cl)C=C=C(C)O.F | 65.5 ± 0.7 | loss of hydrogen fluoride |
| C#CC(C)O.C=C(F)Cl | 73.4 ± 0.6 |  |
| C/C(O)=C1/[C@@H](F)[C@]1(C)Cl | 75.1 ± 0.6 |  |
| C=C=C=CC(C)(F)Cl.O | 83.6 ± 0.6 | loss of water |
| C#CC(C)=O.CC(F)Cl | 86.1 ± 0.7 |  |
| C.CC(F)(Cl)C=C=C=O | 94.4 ± 0.7 | loss of methane |

Reactions of C=C(C)[C@@]1(S)C[C@@H](N(C)O)O1

| product | barrier (kcal/mol) | kind |
|---|---|---|
| C=C(C)C(=S)CC(O)N(C)O | 34.5 ± 0.8 |  |
| C=C(C)C(=C)S.CN(O)C=O | 45.7 ± 0.8 | retro-[2+2] cycloaddition |
| CN(O)[C@@H]1C[C@]2(O1)SC2(C)C | 53.9 ± 0.8 |  |
| CC1=C(S)CC([O-])[N+](C)(O)C1 | 56.5 ± 0.8 | [3,3] sigmatropic shift |
| C=C(C)C1=CC(N(C)O)O1.S | 57.1 ± 0.8 | loss of hydrogen sulfide |
| C=C(C)[C@@]1(S)CN(C)[C@@H](O)O1 | 72.0 ± 0.8 |  |
| C=C(C)C(=S)OC(C)N(C)O | 75.5 ± 0.8 |  |

Reactions of C=CC(C)=C=C(C=C)CC

| product | barrier (kcal/mol) | kind |
|---|---|---|
| C=C/C(C)=C1/CC=C1CC | 38.7 ± 0.4 | ring closure (ring of 4) |
| C=C/C(CC)=C1/CC=C1C | 38.9 ± 0.4 | ring closure (ring of 4) |
| C=CC/C=C(\C#CC)CC | 63.0 ± 2.0 | [1,5] shift of a group |
| C=CC/C=C(/C)C#CCC | 63.5 ± 2.0 | [1,5] shift of a group |
| C=C=C(C)C1=C(CC)C1C | 66.9 ± 0.5 |  |

Reactions of C/C=C(\N=O)N(Br)CO

| product | barrier (kcal/mol) | kind |
|---|---|---|
| CC(Br)/C(N=O)=N/CO | 37.7 ± 2.1 | [1,3] shift of a group |
| Br.C=C/C(N=O)=N/CO | 47.2 ± 2.1 | loss of hydrogen bromide |
| C=O.CC/C(N=O)=N\Br | 47.9 ± 2.1 | loss of formaldehyde |
| C/C=C(\N=O)NBr.C=O | 50.4 ± 0.7 | loss of formaldehyde |
| CC1OCN(Br)/C1=N\O | 60.8 ± 0.6 |  |